Reactions found by calculation (gas phase, electronic energies; products apart; closed-shell steps only; machine-learned potential)

reactant: C/C=C\CCOC=[C:1]=C[OH:2]
product: C/C=C\CCO/C=[CH:1]/C=[O:2]
bonds: broken O2–H3; formed C1–H3
barrier: 183 ± 2 kJ/mol
reaction energy: -117 ± 2 kJ/mol

reactant: OC=C=CO[CH2:3][CH2:2]/C=C\[CH3:1]
product: C(C=[CH2:2])=[CH2:1].OC=C=CO[CH3:3]
bonds: broken C1–H4, C2–C3; formed C3–H4
barrier: 340 ± 9 kJ/mol
reaction energy: 97 ± 2 kJ/mol

reactant: C/[CH:1]=[CH:2]\CCO[CH:3]=C=CO
product: C[CH2:1][CH:2]1CCO[C:3]1=C=CO
bonds: broken C3–H4; formed C1–H4, C2–C3
barrier: 366 ± 2 kJ/mol
reaction energy: -82 ± 2 kJ/mol

reactant: C[C@H]1N[C@]1(C)[CH2:3][C@@H:1](C)[Br:2]
product: C[C@H]1N[C@]1(C)/[CH:3]=[CH:1]/C.[BrH:2]
bonds: broken C1–Br2, C3–H4; formed Br2–H4
barrier: 211 ± 3 kJ/mol
reaction energy: 89 ± 3 kJ/mol

reactant: C[C@@H](Br)C[C@@]1(C)[NH:1][C@@H:2]1[CH3:3]
product: C[C@@H](Br)C[C@@](C)([NH2:1])[CH:2]=[CH2:3]
bonds: broken N1–C2, C3–H4; formed N1–H4
barrier: 298 ± 3 kJ/mol
reaction energy: -22 ± 3 kJ/mol

reactant: C[C@@H](Br)C[C@:1]1([CH3:2])[C@@H](C)[NH:3]1
product: C[C@@H](Br)C[C:1]([C@@H](C)[NH2:3])=[CH2:2]
bonds: broken C1–N3, C2–H4; formed N3–H4
barrier: 356 ± 3 kJ/mol
reaction energy: -30 ± 3 kJ/mol

reactant: COC(=[O:1])[O:2][CH2:3]c1ccc(C#N)c[cH:4]1
product: COC([O:1][CH:4]1C=C(C#N)C=CC1=[CH2:3])=[O:2]
bonds: broken O2–C3; formed O1–C4
barrier: 242 ± 4 kJ/mol
reaction energy: 129 ± 4 kJ/mol

reactant: CO[C:1](O[CH2:3]c1ccc(C#N)c[cH:4]1)=[O:2]
product: CO[C@@:1]1([OH:2])O[CH:3]=C2C=CC(C#N)=C[C@H:4]21
bonds: broken C3–H5; formed C1–C4, O2–H5
barrier: 369 ± 4 kJ/mol
reaction energy: 170 ± 4 kJ/mol